Isomers, calculated energies in kJ/mol (electronic energies, gas phase; best shapes found; machine-learned potential, ±2 kJ/mol)

O=C1C=NC(F)=C1  0
O=C=C1CN=C1F  91
O=C1[C@@H]2C(F)=N[C@H]12  193